Lowest calculated barriers found (gas phase, electronic energies; products apart, ions in contact; ±3 kJ/mol)

C/N=C(/C)CS

| product | barrier (kJ/mol) | reaction energy (kJ/mol) |
|---|---|---|
| CNC1(C)CS1 | 228 | -1 |
| C=NC(=C)C.S | 252 | +84 |
| C.C/N=C1/CS1 | 332 | +92 |

C[C@]1(Cl)[C@H](F)CCN1O

| product | barrier (kJ/mol) | reaction energy (kJ/mol) |
|---|---|---|
| CC1=[N+]([O-])CCC1F.Cl | 30 | +50 |
| CC1(Cl)C=CCN1O.F | 278 | +59 |
| C=C1C(F)CC[NH+]1O.[Cl-] | 323 | +102 |
| C[C@@]1(Cl)N=CC[C@H]1F.O | 340 | -97 |
| C[C@]1(Cl)C[C@H](F)CN1O | 346 | -3 |